Addition, calculated reaction energy (gas phase, electronic energies; relative to separate molecules; closed-shell steps only; from a machine-learned potential)

(reaction energy; kcal/mol)
C1=CCC=C1.CCC(C)=O → C=C(CC)OC1CC=CC1: -0.9 ± 0.4
O=CCS.c1ccncc1 → O=CCSC1CC=CC=N1: +8.9 ± 0.7
C#CNC(=N)Cl.C=CC(N)CF → C#C/N=C(/Cl)N[C@@H](C)[C@H](N)CF: -24.4 ± 0.8
Br.O=CCc1cccs1 → O=CCC1(Br)C=CCS1: +1.8 ± 0.7
BC.O=CCc1ccco1 → CBC1(CC=O)C=CCO1: -10.2 ± 0.7
CC=O.c1cc[nH]c1 → C=COC1CC=CN1: +13.2 ± 0.6
CC(=O)C(=O)O.P → CC(OP)C(=O)O: -16.0 ± 0.5
O=CCCl.P → POCCCl: -20.9 ± 0.4
C#C/C=C/C=C.N[SiH]1CN1 → C#C/C=C/[C@@H](C)N1C[Si@H]1N: -18.1 ± 0.7
C#CC(=C)CS.C=CO[SiH2]C → C#C/C(=C\S)CC(C)O[SiH2]C: -29.2 ± 0.8